Easiest reactions found, calculated (electronic energies, gas phase; reactants and products apart; machine-learned potential)

product, barrier, reaction energy (kcal/mol)

C[C@]1(O)COCO[C@]1(O)S
CC(O)(COCO)C(O)=S	35.9 ± 0.7	0.4 ± 0.7
CC1(O)COCOC1=O.S	37.0 ± 0.7	1.5 ± 0.7  (loss of hydrogen sulfide)
CC1(O)COCOC1=S.O	42.1 ± 0.7	9.1 ± 0.7  (loss of water)
CC(O)(COCO)C(=O)S	45.2 ± 0.7	-3.3 ± 0.7
CC1(S)COCOC1=O.O	58.7 ± 0.7	-2.8 ± 0.7  (loss of water)
CC1=COCOC1(O)S.O	72.7 ± 0.7	11.5 ± 0.7  (loss of water)
C=C1COCOC1(O)S.O	73.0 ± 0.7	20.1 ± 0.7  (loss of water)

* * *

CC(CCl)C(O)O
CC(C=O)CCl.O	45.0 ± 0.5	11.8 ± 0.5  (loss of water)
C=C(C)C(O)O.Cl	59.5 ± 0.5	19.9 ± 0.5  (loss of hydrogen chloride)
C/C(=C/O)CCl.O	71.8 ± 0.5	18.8 ± 0.5  (loss of water)
C/C(=C\O)CCl.O	73.6 ± 0.5	17.9 ± 0.5  (loss of water)
CC(Cl)CC(O)O	81.3 ± 0.5	-1.6 ± 0.5
CCCCl.O=CO	82.3 ± 0.5	2.4 ± 0.5  (loss of formic acid)
C[C@H](O)[C@H](O)CCl	108.0 ± 0.5	4.6 ± 0.5

* * *

CC(C)(C=O)NNS
CC(C)(C=O)[NH2+]N[S-]	31.8 ± 0.6	24.5 ± 0.6  ([1,3] hydrogen shift)
CC(C)(C=O)N=N.S	36.5 ± 0.6	4.6 ± 0.6  (loss of hydrogen sulfide)
CC(C)=CO.N=NS	42.0 ± 0.6	18.7 ± 0.6
CC(C)=N.O=CNS	54.3 ± 0.6	-17.6 ± 0.6
CC(C)(NS)NC=O	59.0 ± 2.1	-38.0 ± 0.6

* * *

C=C=C[Si@H](Br)[C@H](N)F
C=C=C[Si@@H](F)[C@@H](N)Br	11.2 ± 0.6	-17.9 ± 0.6
C=C1[CH-][Si@H](Br)[C@@H](F)[NH2+]1	36.4 ± 0.6	23.5 ± 0.6  (ring closure (ring of 5))
C=C=C[SiH](Br)C=N.F	46.1 ± 0.6	15.3 ± 0.6  (loss of hydrogen fluoride)
C=C=C/[Si](Br)=C\N.F	51.9 ± 0.6	35.8 ± 0.6  (loss of hydrogen fluoride)
CC1=C[Si@@]1(Br)[C@H](N)F	52.9 ± 0.6	2.3 ± 0.6

* * *

C=C1C=C(O)C1.N/N=C(/O)CF
NN1[C@](O)(CF)CC2=C[C@@]1(O)C2	40.3 ± 0.8	18.2 ± 0.8  ([4+2] cycloaddition)
C=C1CC(O)(N/N=C(/O)CF)C1	48.7 ± 0.8	-24.1 ± 0.8  (addition)

* * *

NC1(CC=O)C=CC1
C=C/C=C(/N)CC=O	30.2 ± 0.6	-14.0 ± 0.6  (ring opening)
C=C/C=C(\N)CC=O	41.7 ± 0.6	-14.9 ± 0.6  (ring opening)
N[C@]12C=C[C@H]1OCC2	54.1 ± 0.6	0.5 ± 0.6
N[C@]12C=C[C@H]1[C@@H](O)C2	57.0 ± 0.6	15.3 ± 0.6
C=CO.NC1=CC=C1	66.2 ± 0.6	63.9 ± 0.6
C=C=O.NC1=CCC1	68.2 ± 0.6	18.4 ± 0.6  (loss of ketene)
N[C@@]12C=CO[C@@H](C1)C2	74.2 ± 0.6	-4.8 ± 0.6
NC1(/C=C\O)C=CC1	76.1 ± 0.6	4.6 ± 0.6  ([1,3] hydrogen shift)